Calculated reactions, lowest barriers found (electronic energies, gas phase; reactants and products apart; closed-shell steps only)

C=NO[C@@H](NC)[C@](C)(O)ON
1. C/N=C\C(C)(O)ON.C=NO; activation energy 212 ± 3 kJ/mol, reaction energy +83 ± 3 kJ/mol
2. C/N=C\C(C)(O)ON.CN=O; activation energy 214 ± 3 kJ/mol, reaction energy +137 ± 3 kJ/mol
3. CN[C@@H]1ONCO[C@]1(C)ON; activation energy 270 ± 3 kJ/mol, reaction energy -3 ± 3 kJ/mol
4. C=NOC(NC)C(=C)ON.O; activation energy 347 ± 3 kJ/mol, reaction energy +100 ± 3 kJ/mol

C/C=C/C(N)(CON)SC
1. C=S.CC/C=C(\N)CON; activation energy 166 ± 3 kJ/mol, reaction energy +96 ± 3 kJ/mol
2. C/C=C/C(=N)CON.CS; activation energy 181 ± 3 kJ/mol, reaction energy +68 ± 3 kJ/mol
3. C/C=C/C(N)(C=O)SC.N; activation energy 296 ± 3 kJ/mol, reaction energy -142 ± 3 kJ/mol

C1OP1.N[C@@H]1N[C@H]1SS
1. COPN1[C@@H](N)[C@@H]1SS; activation energy 160 ± 3 kJ/mol, reaction energy -136 ± 3 kJ/mol

O=CCCC([SiH3])S
1. O[C@@H]1CC[C@H]([SiH3])S1; activation energy 146 ± 2 kJ/mol, reaction energy -48 ± 2 kJ/mol
2. SC1CCCO[SiH2]1; activation energy 169 ± 2 kJ/mol, reaction energy -167 ± 2 kJ/mol
3. C=C([SiH3])S.C=CO; activation energy 224 ± 2 kJ/mol, reaction energy +123 ± 2 kJ/mol
4. [SiH3]O[C@@H]1CC[C@@H]1S; activation energy 253 ± 2 kJ/mol, reaction energy -44 ± 2 kJ/mol
5. O/C=C/CC([SiH3])S; activation energy 294 ± 2 kJ/mol, reaction energy +34 ± 2 kJ/mol
6. CCC([SiH3])SC=O; activation energy 302 ± 2 kJ/mol, reaction energy -24 ± 2 kJ/mol
7. CCC=O.[SiH3]C=S; activation energy 357 ± 9 kJ/mol, reaction energy +103 ± 2 kJ/mol